Lowest calculated barriers found (gas phase, electronic energies; reactants and products apart; closed-shell steps only; machine-learned potential)

reactant: C#CSC1(C=O)C=C(O)C1
product: O=CC1=CC(O)(C=C=S)C1
reaction energy: -51 ± 3 kJ/mol
barrier: 108 ± 3 kJ/mol

reactant: C#CSC1(C=O)C=C(O)C1
product: C#CS/C(C=O)=C\C(=C)O
reaction energy: -32 ± 3 kJ/mol
barrier: 151 ± 3 kJ/mol

reactant: C#CSC1(C=O)C=C(O)C1
product: C#CS[C@]12CC(=O)[C@H]1[C@H]2O
reaction energy: +17 ± 3 kJ/mol
barrier: 194 ± 3 kJ/mol

reactant: C#CSC1(C=O)C=C(O)C1
product: C=C=S.O=C=C1C=C(O)C1
reaction energy: +62 ± 3 kJ/mol
barrier: 236 ± 3 kJ/mol

reactant: C#CSC1(C=O)C=C(O)C1
product: C#CS[C@]12C=C(O)[C@H]1[C@H]2O
reaction energy: +121 ± 3 kJ/mol
barrier: 245 ± 3 kJ/mol

reactant: C#CSC1(C=O)C=C(O)C1
product: C=C=S.O=CC1=CC(O)=C1
reaction energy: +172 ± 3 kJ/mol
barrier: 247 ± 3 kJ/mol

reactant: C#CSC1(C=O)C=C(O)C1
product: C#CSC(C)(C=O)C=C=O
reaction energy: -47 ± 3 kJ/mol
barrier: 319 ± 3 kJ/mol

* * *

reactant: C=C(C(Cl)Cl)N(C)CBr
product: C/C(C(Cl)Cl)=[N+](/C)[CH-]Br
reaction energy: +135 ± 3 kJ/mol
barrier: 229 ± 3 kJ/mol

reactant: C=C(C(Cl)Cl)N(C)CBr
product: CN1CCC1(Br)C(Cl)Cl
reaction energy: +8 ± 3 kJ/mol
barrier: 243 ± 3 kJ/mol

reactant: C=C(C(Cl)Cl)N(C)CBr
product: C=C([C-](Cl)Cl)[NH+](C)CBr
reaction energy: +232 ± 3 kJ/mol
barrier: 280 ± 3 kJ/mol

reactant: C=C(C(Cl)Cl)N(C)CBr
product: CC/C(=N/CBr)C(Cl)Cl
reaction energy: -16 ± 3 kJ/mol
barrier: 374 ± 3 kJ/mol

reactant: C=C(C(Cl)Cl)N(C)CBr
product: C#CN(C)CBr.ClCCl
reaction energy: +181 ± 3 kJ/mol
barrier: 468 ± 9 kJ/mol

* * *

reactant: CO/C(CN)=N\CCC(C)=O
product: C.CC(=O)C/C=N/C(=O)CN
reaction energy: -14 ± 3 kJ/mol
barrier: 288 ± 3 kJ/mol

reactant: CO/C(CN)=N\CCC(C)=O
product: CO/C(CN)=N\[C@H]1C[C@]1(C)O
reaction energy: +96 ± 3 kJ/mol
barrier: 355 ± 9 kJ/mol

* * *

reactant: CC#CC/C(=N/C)OC
product: C.C=NC(=O)CC#CC
reaction energy: +1 ± 3 kJ/mol
barrier: 291 ± 3 kJ/mol

* * *

reactant: CO/C(C)=N\Cc1ccccc1
product: C.CC(=O)/N=C/c1ccccc1
reaction energy: -30 ± 4 kJ/mol
barrier: 283 ± 4 kJ/mol

* * *

reactant: C=C1[C@H]2[C@H](C)[C@@H]12.CN=C=NS
product: C/N=C1/CC2([SH]=N1)C1C(C)C12
reaction energy: -78 ± 3 kJ/mol
barrier: 81 ± 3 kJ/mol

reactant: C=C1[C@H]2[C@H](C)[C@@H]12.CN=C=NS
product: CN=C=NS[C@@]1(C)[C@H]2[C@H](C)[C@H]21
reaction energy: -148 ± 3 kJ/mol
barrier: 90 ± 3 kJ/mol

reactant: C=C1[C@H]2[C@H](C)[C@@H]12.CN=C=NS
product: CN/C(CC1=C2[C@H]1[C@H]2C)=N/S
reaction energy: -23 ± 3 kJ/mol
barrier: 160 ± 3 kJ/mol